Calculated relative energies of isomers, kJ/mol (gas phase, electronic energies; best shapes found; machine-learned potential)

CC(=O)C1CCC(=O)N1 < O=CCC1CCC(=O)N1 < O=C1CC/C(=C\CO)N1 < O=C1CC[C@H]([C@H]2CO2)N1 < OC1=N[C@@H]([C@H]2CO2)CC1 < N=C1CC/C=C\OCO1 < CCC(=O)/N=C/C1CO1 < N=C(CCC=O)C1CO1
0, 17 ± 3, 52 ± 3, 113 ± 3, 162 ± 3, 184 ± 3, 209 ± 3, 227 ± 3

---

C=C/C(=C\C)C(=S)C#N < C=C=C1CCC(=N)C1=S < C=C=C(CC)C(=S)C#N < CCC#CCN=C=C=S
0, 19 ± 3, 35 ± 3, 229 ± 9

---

F/C=C1/C=CC1Cl < FC=C=C/C=C/Cl < F[C@H]1[C@H]2C=C(Cl)[C@@H]12 < F[C@H]1[C@H]2C=C[C@@]12Cl < FCC1=CC=C1Cl < FC(Cl)C1=CC=C1
0, 29 ± 2, 67 ± 2, 83 ± 2, 136 ± 2, 137 ± 2

---

CCCC(N)C#CC(C)=O < C=C(O)C#CC(N)CCC < C=C(O)/C=C1/NC1CCC < C=C1O/C1=C/C(N)CCC
0, 43 ± 3, 56 ± 3, 119 ± 3

---

CC(=O)OC(C)C=O < C=C1O[C@H](C)[C@H](O)O1 < C=C(OC=O)OCC < C=C(O)OC(C)C=O
0, 73 ± 1, 90 ± 1, 116 ± 1

---

CCSC(=S)/C(CO)=C(/C)Cl < CCC1(/C(CO)=C(/C)Cl)SS1 < CCC1([C@]2([C@@H](C)Cl)CO2)SS1
0, 6 ± 3, 56 ± 3